Easiest reactions found, calculated (gas phase, no zero-point energy; products apart; from a machine-learned potential, ±1.9 kJ/mol)

From C=C(C)C(O)C(=O)OC(C)C

| product | barrier (kJ/mol) | reaction energy (kJ/mol) | kind |
|---|---|---|---|
| C=C(C)[C@H]1O[C@]1(O)OC(C)C | 220 | 129 |  |
| C=C(C)C(O)C(=O)O.C=CC | 274 | 82 | loss of propene |
| CC(C)OC(=O)C(C)(C)C=O | 295 | -39 |  |
| CC(C)OC(=O)C(=O)C(C)C | 295 | -35 |  |